Loss of methanol, calculated (electronic energies, gas phase; products apart; closed-shell steps only; ±0.7 kcal/mol)

reaction energy in kcal/mol
- C=CC(S)(OC)SS → C=CC(=S)SS.CO: 7
- COC1(C)CSCN1O → C=C1CSCN1O.CO: 22
- C=C[Si@H](F)C[C@@H](Br)COC → C=C[SiH](F)CC(=C)Br.CO: 17
- C[SiH2]OC(O)SC → CO.C[SiH2]OC=S: 24
- C/N=C/O/C(C)=C(\C)OC → C=C=C(C)O/C=N/C.CO: 34
- CC(C)(O)C(C)(CN)CO → C/C(=C/N)C(C)(C)O.CO: 19